[R]CC=N with methyl vinyl ether (addition): computed barriers for 5 substituents R (gas phase, electronic energies; relative to separate molecules; lowest routes found; from a machine-learned potential, ±0.6 kcal/mol)

R = mercapto: C=COC.N=CCS → COC(C)N/C=C/S

barrier, kcal/mol
C=COC.N=CC[SiH3] → COC(C)N/C=C/[SiH3]: 35.4
C=COC.N=CCS → COC(C)N/C=C/S: 36.0
C=COC.CSCC=N → COC(C)N/C=C/SC: 40.0
C=COC.N=CCC1CC1 → COC(C)N/C=C/C1CC1: 41.9
C=COC.CC=N → C=CNC(C)OC: 38.1